Hydrogen shift, calculated reaction energy and barrier (gas phase, electronic energies; closed-shell steps only; machine-learned potential, ±0.6 kcal/mol)

reaction energy, barrier in kcal/mol
C=Cc1ccc[nH]1 | C/C=C1/C=CC=N1 | +9.4 | 52.8
CN1CCC(=S)NC1 | C[NH+]1CCC([S-])=NC1 | +36.2 | 58.2
Clc1ccc(-c2ccncc2)[nH]1 | ClC1=N/C(=C2/C=CN=CC2)C=C1 | +32.0 | 61.1
[S-]CC(Cl)c1ccncc1 | SCC(Cl)c1c[c-]ncc1 | +54.9 | 74.6
C=Cc1ccc(C#N)[nH]1 | C=CC1=NC(=C=N)C=C1 | +33.1 | 85.4
N#Cc1ccc(CN)[nH]1 | N=C=C1C=CC(CN)=N1 | +34.6 | 87.0